Calculated barriers (electronic energies, gas phase; relative to separate molecules; closed-shell steps only; machine-learned potential)

product, barrier (kcal/mol)

NN([SiH3])/C(=C\[SiH3])C(O)S
NN([SiH3])/C(C=S)=C\[SiH3].O	39.5 ± 0.6
N[SiH2]/C=C(\N[SiH3])C(O)S	55.9 ± 0.6

---

C#CS[C@H]1SC[C@H]1O
O[C@@H]1CS[C@H]1C=C=S	48.7 ± 0.6
C=C1O[C@@H]2CS[C@@H]2S1	56.5 ± 0.6
C#CSC=S.C=CO	61.5 ± 2.1
C#C[C@H]1SSC[C@H]1O	71.8 ± 0.6
C#CSC(C=O)SC	84.8 ± 0.6

---

CC1CNN=C1C(=O)C(N)=S
CC1CNN=C1C(=O)C(=N)S	40.7 ± 0.8
CC1CN=[NH+]/C1=C(/[O-])C(N)=S	61.0 ± 0.8
C=[NH+][N-]/C(=C/C)C(=O)C(N)=S	69.3 ± 0.8
CC1=C(C(=O)C(N)[S-])N=[NH+]C1	73.4 ± 2.1
C.NC(=S)C(=O)C1=CCN=N1	85.6 ± 0.8

---

C=C=C1S/C1=C\C
C=C1[C]S/C1=C\C	64.0 ± 0.5
C#CC1=C(CC)S1	65.4 ± 0.5

---

CC1C=C(C=O)CCC1
O/C=C1/CCC[C@H]2C[C@@H]12	65.8 ± 0.4
C=C.C=C(C=O)/C=C/C	66.7 ± 0.4

---

CN1CNC12N=NC(=O)O2
CN1CNC(=O)N1N=C=O	34.6 ± 0.7
C=NC(/N=N\C(=O)O)=N/C	48.6 ± 0.7
C=NCNc1n[nH]c(=O)o1	52.8 ± 0.8

---

CC1=NOSC1.N[C@H]1C[C@H](O)O1
C[C@]1(O[C@H]2C[C@H](N)O2)CSON1	51.2 ± 0.9

---

C#CSN(O)CC
C=C=S.CCN=O	26.1 ± 0.5
C/C=N/O.C=C=S	31.6 ± 0.5
C/C=N\O.C=C=S	31.8 ± 0.5
C#CS/N=C/C.O	54.0 ± 2.1

---

COCC1(OCF)[BH2-][OH+]1
C[O+]1[BH2-]C(=O)C1.OCF	41.4 ± 0.7
COCC1=[O+][BH2-]1.OCF	42.0 ± 0.6
BC(=O)OCF.COC	93.5 ± 0.6

---

N#C[C@H]1N[C@H]1S
N#CC(N)C=S	37.2 ± 0.5
N=C=CNC=S	38.1 ± 0.4
N#C/C=C\NS	57.3 ± 2.0
N#CC1C=N1.S	68.5 ± 0.5

---

C#CP(CC)CCSN
C=C=PCC.C=CSN	50.0 ± 0.6
C=C.C=C=PCCSN	51.1 ± 0.6
C#CP(C=C)CC.NS	61.8 ± 0.7

---

COOC1OS1.O=C(Br)SNO
COOC(O)SONSC(=O)Br	41.9 ± 2.2